Calculated relative energies of isomers, kJ/mol (electronic energies, gas phase; best shapes found; from a machine-learned potential, ±3 kJ/mol)

BC(=C=O)CC < B/C(C=O)=C\C < CCC1=C(O)B1 < BC1CCC1=O < BC1=C(O)CC1
0, 53, 59, 69, 97

C=NNC(O)CCl < C=NNC(Cl)CO < C/N=N/C(Cl)CO < CNNC(Cl)C=O
0, 10, 19, 25

CS[C@@]1(CN)N=C(C)C[C@H]1C ≈ CS[C@]1(N)CN=C(C)C[C@H]1C < CS[C@]12CN[C@](C)(C[C@H]1C)N2 < CS[C@]1(N)CNC(C)=C[C@H]1C < C=C1NCC(SC)(C(C)C)N1 < C=CCC1(C)NC[C-](SC)[NH2+]1
0, 0, 9, 22, 39, 297

C=C(C)NC(N)=O < CC(=O)CC(=N)N < C=C(C)OC(=N)N
0, 30, 89

NC1=C(Cl)C=CSC1 < N=C1CSCC=C1Cl < NC1=CSCC=C1Cl < C=C(N)/C(Cl)=C\C=S < NC1=C(Cl)CC=[S+][CH-]1 < NC1C=[S+][CH-]C=C1Cl
0, 12, 21, 86, 123, 127

C=C(CC=O)C(=S)CC < CCC1=C(CC=O)CS1 < CCC1=C(/C=C/O)CS1 < CCC12OCC=C1CS2
0, 9, 23, 51

CCOC(C)(C=O)C=C=N < CCOC(C)(C#CN)C=O < CCOC1OC(N)=C=C1C < CCO[C@]1(C)C(=C=N)[C@H]1O
0, 54, 59, 107

CN[C@H]1C[C@H](Br)N[C@@H]1CF < CNC(Br)CC/N=C/CF < CN[C@H]1CCN(Br)[C@@H]1CF < CCN(Br)C(/C=N/C)CF
0, 52, 107, 163

C=C(NC#CS)OCCl < C/C(=[NH+]\C#C[S-])OCCl < C=C([NH+]=C=C[S-])OCCl < SC1=[C-][NH+]=C(OCCl)C1 < C=C(N=C=[C-]S)[OH+]CCl
0, 22, 42, 47, 228

C=CCC1CCCC=CO1 < C=CCO[C@H]1C=CC[C@H]1C < C=CCOC(C=C)CC=C
0, 19, 100